Calculated reactions (gas phase, electronic energies; ±0.02 eV)

# C#CCC(CCC(=O)O)C(=O)O

| product | barrier (eV) | kind |
|---|---|---|
| C#CCC1CC=C(O)OC1(O)O | 2.24 |  |
| O=C(O)C1C=C=CC(O)(O)CC1 | 2.69 |  |
| C=C1CC(CCC(=O)O)C(=O)O1 | 3.02 |  |
| O=C(O)CC[C@@H]1C=C=CO[C@@H]1O | 4.13 |  |